Calculated barriers (gas phase, no zero-point energy; relative to the pair in contact; ±0.5 kcal/mol)

From CC(=O)NCF.[Br-]

| product | barrier (kcal/mol) | kind |
|---|---|---|
| C=NC(C)=O.F.[Br-] | 48.1 | loss of hydrogen fluoride |
| C/C([O-])=N/CBr.F | 48.1 |  |
| C/C(O)=N/CF.[Br-] | 49.0 | hydrogen shift, carried by another molecule |
| CC(=N)[O-].FCBr | 68.2 | substitution at carbon |